Partners for C#CC=O: lowest calculated barriers found (gas phase, electronic energies; relative to separate molecules)

ozone: O=CC1=COOO1, barrier 34 ± 1 kJ/mol, ΔE -273 ± 1 kJ/mol
hydrazine: N[NH2+]C=C=C[O-], barrier 83 ± 2 kJ/mol, ΔE 60 ± 2 kJ/mol
N,N-dimethylvinylamine: C[N+](C)=CCC=C=C[O-], barrier 54 ± 3 kJ/mol, ΔE 25 ± 3 kJ/mol
hydrogen chloride: OC=C=CCl, barrier 99 ± 1 kJ/mol, ΔE -44 ± 2 kJ/mol
dimethylborane: CB(C)/C=C/C=O, barrier 20 ± 2 kJ/mol, ΔE -229 ± 2 kJ/mol
hydroxyborane: C#CCOBO, barrier 58 ± 2 kJ/mol, ΔE -231 ± 2 kJ/mol